Computed reactions and their energies (gas phase, no zero-point energy; reactants and products apart; from a machine-learned potential, ±0.7 kcal/mol)

CCO.NC(=O)CN=C=S

| product | reaction energy (kcal/mol) | kind |
|---|---|---|
| CCO/C(S)=N\CC(N)=O | -2.5 | addition |
| CCOC(=O)CN=C=S.N | -1.9 |  |
| NC(=O)C/N=C(\S)CCO | -9.7 | addition |

CCO.S=C=NCC1CC1

| product | reaction energy (kcal/mol) | kind |
|---|---|---|
| CCO/C(S)=N/CC1CC1 | -6.0 | addition |
| OCCC(=S)NCC1CC1 | -17.5 | addition |

CCO.CS(=O)(=O)CN=C=S

| product | reaction energy (kcal/mol) | kind |
|---|---|---|
| CCOS(C)(=O)(O)CN=C=S | +39.4 | addition |
| CC(O)/C(S)=N\CS(C)(=O)=O | -11.4 | addition |

CCO.CN(C)CN=C=S

| product | reaction energy (kcal/mol) | kind |
|---|---|---|
| CCO/C(S)=N\CN(C)C | +1.0 | addition |
| CCOC(=S)NCN(C)C | -18.3 | addition |
| CCOS/C=N/CN(C)C | +16.8 | addition |

CCN=C=S.CCO

| product | reaction energy (kcal/mol) | kind |
|---|---|---|
| CCNC(=S)OCC | -20.1 | addition |

CCO.O=C(O)CN=C=S

| product | reaction energy (kcal/mol) | kind |
|---|---|---|
| CCOC(O)(O)CN=C=S | -3.8 | addition |
| CCOC(=O)CN=C=S.O | -4.8 |  |